Lowest calculated barriers found (gas phase, electronic energies; products apart; closed-shell steps only; ±0.9 kcal/mol)

CC(=O)C(=O)CCC(=O)c1ccc(C#N)cc1

| product | barrier (kcal/mol) | reaction energy (kcal/mol) |
|---|---|---|
| C=CC(=O)C(C)=O.N#CC1=CCC(=C=O)C=C1 | 81.0 | 65.1 |


O=CCCC(=O)c1ccc(F)cc1

| product | barrier (kcal/mol) | reaction energy (kcal/mol) |
|---|---|---|
| FC1=C[C@H]2O[C@H]3CCC(=C2C=C1)O3 | 66.3 | 54.9 |
| O=CC/C=C(\O)c1ccc(F)cc1 | 68.8 | 11.5 |
| O=C1CC[C@H]2O[C@@H]3C=C(F)[C@H]2C=C13 | 71.9 | 59.5 |
| O=C1CC/C(=C2\C=CC(F)=CC2)O1 | 80.9 | 11.9 |
| O=C1CCC(=O)C2C=C1CC=C2F | 88.5 | 46.6 |